[1,5] hydrogen shift, calculated barrier and reaction energy (gas phase, electronic energies; closed-shell steps only; ±3 kJ/mol)

barrier, reaction energy in kJ/mol
N#C/C=C1\CNC(F)ON1 | N=C=CC1=CNC(F)ON1 | 255 | 92
CCNC1=C(O)CCC(P)=C1 | CCNC1=CC(P)=CCC1O | 191 | 1
C#CC(=C=C=S)C#CCN | C#CC(=C=C=CN)C=C=S | 222 | -46
C=C1C=NCCS1 | CC1=CN=CCS1 | 253 | -17